Calculated reaction energies (electronic energies, gas phase; products apart; closed-shell steps only; ±0.5 kcal/mol)

From CNC(CS)OC
* C/N=C/CS.CO, reaction energy 14.2 kcal/mol
* CN.CO/C=C/S, reaction energy 23.7 kcal/mol
* CNCC(S)OC, reaction energy 3.6 kcal/mol
* CNC.O=CCS, reaction energy 11.3 kcal/mol